Lowest calculated barriers found (electronic energies, gas phase; products in contact; machine-learned potential, ±0.4 kcal/mol)

reaction, barrier, reaction energy (kcal/mol)
OC1N=C=C(Cl)CCN1>>N#C[C@@]1(Cl)CCN[C@H]1O,12.6,-43.3
OC1N=C=C(Cl)CCN1>>NCCC(Cl)=C=NC=O,42.2,-9.9
CSCC(=O)[O-]>>C=C([O-])O.C=S,44.1,41.0
CSCC(=O)[O-]>>CS/C=C(\[O-])O,47.6,17.5
CSCC(=O)[O-]>>COC(=O)C[S-],64.1,14.7